Computed reactant, transition state and product (electronic energies, gas phase; machine-learned potential, ±0.02 eV)

CN(N)C#COCO → C=O.CN(N)C=C=O (loss of formaldehyde)

Start (Å)
C 1.61 -0.50 -1.80
N 1.14 -1.22 -0.62
N 2.20 -1.38 0.33
C -0.03 -0.78 -0.10
C -1.08 -0.42 0.38
O -2.24 -0.10 0.89
C -2.31 1.29 1.27
O -2.23 2.13 0.18
H 2.45 -1.04 -2.21
H 1.92 0.52 -1.55
H 0.80 -0.47 -2.52
H 2.16 -0.61 0.99
H 2.00 -2.23 0.84
H -1.51 1.47 1.99
H -3.29 1.41 1.71
H -1.33 2.10 -0.17

Saddle point (Å), 1.03 eV above the start
C 1.23 -0.27 -2.03
N 1.05 -0.87 -0.72
N 2.23 -0.68 0.07
C -0.13 -0.60 -0.10
C -1.13 -0.94 0.60
O -2.12 -0.73 1.29
C -2.13 1.18 1.50
O -1.17 1.62 0.78
H 2.11 -0.70 -2.49
H 1.35 0.82 -1.97
H 0.35 -0.49 -2.63
H 2.14 0.18 0.60
H 2.24 -1.44 0.75
H -2.00 1.12 2.57
H -3.15 1.26 1.12
H -0.59 0.70 0.28

Product (Å), -0.70 eV from the start
C 1.33 -0.62 -2.15
N 1.13 -0.98 -0.75
N 2.39 -0.87 -0.08
C 0.12 -0.18 -0.15
C -0.93 -0.78 0.39
O -1.85 -1.32 0.85
C -2.79 1.71 2.04
O -1.83 1.93 1.34
H 2.09 -1.27 -2.57
H 1.65 0.42 -2.26
H 0.39 -0.75 -2.68
H 2.56 0.11 0.16
H 2.31 -1.38 0.78
H -2.68 1.58 3.13
H -3.80 1.64 1.63
H 0.17 0.91 -0.09

Changing bonds at start, saddle and product (Å; atoms numbered as listed): O6-C7 1.44, 1.92, 3.39; O8-H16 0.96, 1.20, 2.66; C4-H16 3.15, 1.43, 1.09


C=CC(OC/C=C\C(N)=O)S(C)=O → C=CC(OC/C=C\C(=N)O)S(C)=O ([1,3] hydrogen shift)

Start (Å)
C -0.22 1.75 -3.76
C -0.31 1.75 -2.43
C -0.45 0.52 -1.61
O -0.03 0.76 -0.30
C 0.56 -0.39 0.33
C 0.84 0.02 1.74
C 1.46 -0.71 2.67
S -2.22 -0.05 -1.65
C -2.91 1.41 -0.87
O -2.35 -1.14 -0.65
C 1.99 -2.07 2.39
N 2.57 -2.69 3.45
O 1.93 -2.59 1.29
H -0.16 2.67 -4.32
H -0.20 0.82 -4.32
H -0.33 2.68 -1.87
H 0.09 -0.33 -2.05
H 1.48 -0.66 -0.19
H -0.13 -1.23 0.30
H 0.47 1.00 2.01
H 1.59 -0.31 3.66
H -2.38 1.58 0.07
H -3.96 1.18 -0.68
H -2.83 2.27 -1.54
H 2.53 -2.30 4.38
H 2.88 -3.63 3.34

Saddle point (Å), 1.97 eV above the start
C -0.19 1.63 -3.79
C -0.26 1.68 -2.46
C -0.39 0.47 -1.59
O -0.00 0.77 -0.29
C 0.55 -0.35 0.42
C 0.79 0.12 1.82
C 1.40 -0.56 2.79
S -2.15 -0.12 -1.65
C -2.88 1.34 -0.91
O -2.28 -1.19 -0.63
C 1.95 -1.90 2.61
N 2.52 -2.67 3.50
O 1.96 -2.54 1.49
H -0.14 2.53 -4.38
H -0.18 0.68 -4.32
H -0.27 2.62 -1.93
H 0.17 -0.38 -1.99
H 1.48 -0.66 -0.06
H -0.15 -1.19 0.40
H 0.40 1.11 2.04
H 1.50 -0.12 3.78
H -2.38 1.54 0.03
H -3.93 1.10 -0.74
H -2.80 2.18 -1.60
H 2.65 -2.44 4.47
H 2.53 -3.35 2.37

Product (Å), +0.52 eV from the start
C -0.19 1.61 -3.78
C -0.24 1.66 -2.45
C -0.37 0.45 -1.58
O 0.02 0.74 -0.28
C 0.57 -0.38 0.43
C 0.81 0.09 1.83
C 1.42 -0.57 2.82
S -2.13 -0.15 -1.64
C -2.86 1.30 -0.90
O -2.25 -1.23 -0.63
C 1.99 -1.92 2.76
N 2.51 -2.58 3.71
O 1.93 -2.49 1.53
H -0.14 2.52 -4.36
H -0.20 0.67 -4.31
H -0.23 2.60 -1.91
H 0.19 -0.40 -1.99
H 1.50 -0.68 -0.06
H -0.13 -1.21 0.41
H 0.43 1.08 2.04
H 1.49 -0.10 3.79
H -2.35 1.50 0.05
H -3.90 1.06 -0.73
H -2.78 2.15 -1.57
H 2.49 -2.04 4.57
H 2.33 -3.36 1.63

Bond lengths, start to saddle to product (Å; atoms in order): N12-H26 1.00, 1.32, 2.23; O13-H26 2.48, 1.32, 0.96


C=C1C=NNC1=O → C=C1C=NN=C1O ([1,3] hydrogen shift)

Start (Å)
C 0.47 0.41 1.70
C 0.11 0.21 0.43
C 0.05 1.12 -0.70
N -0.36 0.53 -1.77
N -0.60 -0.79 -1.45
C -0.35 -1.10 -0.13
O -0.48 -2.17 0.41
H 0.44 -0.41 2.40
H 0.80 1.38 2.05
H 0.30 2.17 -0.72
H -0.93 -1.42 -2.15

Saddle point (Å), 2.56 eV above the start
C 0.47 0.45 1.67
C 0.11 0.26 0.40
C 0.06 1.20 -0.73
N -0.35 0.64 -1.83
N -0.60 -0.71 -1.51
C -0.35 -0.97 -0.25
O -0.59 -2.20 -0.01
H 0.45 -0.37 2.38
H 0.80 1.41 2.03
H 0.33 2.24 -0.71
H -0.88 -2.00 -1.36

Product (Å), +0.69 eV from the start
C 0.43 0.37 1.58
C 0.10 0.31 0.29
C 0.09 1.33 -0.75
N -0.31 0.85 -1.88
N -0.61 -0.56 -1.71
C -0.37 -0.84 -0.48
O -0.53 -2.05 0.07
H 0.37 -0.51 2.20
H 0.77 1.30 2.03
H 0.37 2.37 -0.66
H -0.85 -2.64 -0.62

Changing bonds at start, saddle and product (Å; atoms numbered as listed): N5-H11 1.00, 1.33, 2.36; O7-H11 2.71, 1.39, 0.96